Loss of propene, calculated barrier (gas phase, no zero-point energy; closed-shell steps only; from a machine-learned potential)

barrier in kcal/mol
CC(C)C(C=C=O)CO → C=CC.O=C/C=C/CO: 68.1 ± 0.4
C=CCOC(C=O)C(=O)O → C=CC.O=CC(=O)C(=O)O: 44.0 ± 0.4
CCCNCCO → C=CC.NCCO: 78.1 ± 0.5
CCCC(C#N)OC → C=CC.COC=C=N: 75.0 ± 0.6
CC(C)C1COC1=O → C=CC.OC1=CCO1: 78.4 ± 0.3
CCCOC1N=C=C(C)N1 → C=CC.CC1=C=NC(O)N1: 65.7 ± 0.7